Substituent effects on [R]C#C with nitrone ([3+2] cycloaddition), calculated (gas phase, no zero-point energy; relative to separate molecules; lowest routes found; ±2 kJ/mol)

R = bromo: C#CBr.C=[N+](C)[O-] → CN1CC(Br)=CO1

barrier, kJ/mol
C#CC=O.C=[N+](C)[O-] → CN1CC(C=O)=CO1: 36
C#CC#N.C=[N+](C)[O-] → CN1CC(C#N)=CO1: 38
C#CBr.C=[N+](C)[O-] → CN1CC(Br)=CO1: 52
C#CCF.C=[N+](C)[O-] → CN1CC(CF)=CO1: 53
C#C.C=[N+](C)[O-] → CN1CC=CO1: 58
C#Cc1ccco1.C=[N+](C)[O-] → CN1CC(c2ccco2)=CO1: 60
C#CC=C.C=[N+](C)[O-] → C=CC1=CON(C)C1: 63